Computed reactions, easiest found (gas phase, electronic energies; relative to separate molecules; products apart, ions in contact; machine-learned potential)

reaction, barrier, reaction energy (kJ/mol)
N#CC=O.c1c[nH]cn1 -> O=CC1=N[C@H]2C=N[C@@H]1N2 | 125 ± 3 | 64 ± 3
N#CC=O.c1c[nH]cn1 -> N=C(C=O)C1C=NC=N1 | 187 ± 3 | -3 ± 3
N#CC=O.c1c[nH]cn1 -> N#CC(O)n1ccnc1 | 187 ± 3 | -60 ± 3
N#CC=O.c1c[nH]cn1 -> N=C(C=O)n1ccnc1 | 204 ± 3 | -54 ± 3
N#CC=O.c1c[nH]cn1 -> O=C=C=NC1CN=CN1 | 212 ± 3 | 138 ± 3
N#CC=O.c1c[nH]cn1 -> N=C(C=O)C1N=CC=N1 | 228 ± 3 | 6 ± 3
N#CC=O.c1c[nH]cn1 -> C1=CO[C@H]2NC=N[C@H]2N=1 | 245 ± 3 | 184 ± 3
N#CC=O.c1c[nH]cn1 -> C1=CO[C@H]2N=CN[C@H]2N=1 | 249 ± 3 | 186 ± 3
N#CC=O.c1c[nH]cn1 -> O=C/C=N/C1C=NC=N1 | 260 ± 3 | 35 ± 3
C[Si](C)(C)C#N.Cl -> C[Si](C)(C)C(=N)Cl | 142 ± 2 | 22 ± 2
C[Si](C)(C)C#N.Cl -> C.C[Si](C)(Cl)C#N | 189 ± 2 | -103 ± 2
C[Si](C)(C)C#N.Cl -> C[Si](C)(C)/C=N/Cl | 297 ± 2 | 136 ± 2
N#CC(N)=O.O=CO -> N#CC(N)(O)OC=O | 64 ± 2 | 21 ± 2
N#CC(N)=O.O=CO -> N=C(OC=O)C(N)=O | 86 ± 2 | -29 ± 2
N#CC(N)=O.O=CO -> N#CC(=N)OC(O)O | 185 ± 2 | 46 ± 2
N#CC(N)=O.O=CO -> N#CC(=O)NC(O)O | 198 ± 2 | 7 ± 2
N#CC(N)=O.O=CO -> NC(=O)/C(O)=N/C=O | 230 ± 2 | -50 ± 2
N#CC(N)=O.O=CO -> N#CC(N)OC(=O)O | 305 ± 2 | -26 ± 2
C=C/C=C/OC.N#CCCl -> COC1C=CCN=C1CCl | 121 ± 3 | -94 ± 3
C=C/C=C/OC.N#CCCl -> C=CCC(N=C=CCl)OC | 175 ± 3 | 39 ± 3
C=C/C=C/OC.N#CCCl -> COC=C=CCC(=N)CCl | 198 ± 3 | 18 ± 3
C=C/C=C/OC.N#CCCl -> C=CC1COCN=C1CCl | 377 ± 3 | -105 ± 3
C=C(Br)/C(C)=C(\N)OC -> C=C=C(C)C(=[NH2+])OC.[Br-] | 79 ± 3 | 58 ± 3
C=C(Br)/C(C)=C(\N)OC -> COC(=N)/C(C)=C(\C)Br | 96 ± 3 | -55 ± 3
C=C(Br)/C(C)=C(\N)OC -> COC1(N)CC(Br)=C1C | 173 ± 3 | 25 ± 3
C=C(Br)/C(C)=C(\N)OC -> C=C(Br)C(C)=C=N.CO | 244 ± 3 | 104 ± 3
C=C(Br)/C(C)=C(\N)OC -> C=C(Br)C(C)(C)C(N)=O | 276 ± 3 | -133 ± 3
C#C[C@H](OCN)[C@H](C)[SiH3] -> C=C=CC(C)[SiH3].NC=O | 198 ± 3 | -50 ± 3
C#C[C@H](OCN)[C@H](C)[SiH3] -> C#C[C@H](O)[C@H](C)[SiH3].C=N | 229 ± 3 | 83 ± 3
C#C[C@H](OCN)[C@H](C)[SiH3] -> C#C/C=C(\C)[SiH3].NCO | 288 ± 3 | 44 ± 3
C#C[C@H](OCN)[C@H](C)[SiH3] -> CC([SiH3])C1=CCNCO1 | 347 ± 9 | -140 ± 3
C#C[C@H](OCN)[C@H](C)[SiH3] -> C=C1NCO[C@@H]1[C@H](C)[SiH3] | 352 ± 3 | -112 ± 3
O=C1C(F)=C1[SiH2]S -> O=C(F)C#C[SiH2]S | 139 ± 2 | -117 ± 2
O=C1C(F)=C1[SiH2]S -> FC1=C=C1O[SiH2]S | 190 ± 2 | 58 ± 2
O=C1C(F)=C1[SiH2]S -> OC1=C(F)C/1=[SiH]\S | 243 ± 2 | 169 ± 2
N#CO.O=[O+][O-] -> OC1=NOOO1 | 69 ± 2 | -108 ± 2
N#CO.O=[O+][O-] -> O=C=NOOO | 71 ± 2 | -86 ± 2